Isomers by computed energy, eV (electronic energies, gas phase; best shapes found; machine-learned potential, ±0.03 eV)

CCN1C(=O)SCOC1(F)Cl < CCO/C(=N/C(=O)F)SCCl < CCOC1=NC(F)(Cl)OCS1
0.00, 0.11, 0.55

C=C=C1CNCC1=C < C=CC#CCCN=C ≈ C#C/C(=C\C)CN=C < C=C=C(C=C)CN=C
0.00, 0.54, 0.54, 0.58

NC(=O)c1ccc(N)o1 < N=C1CC=C(C(N)=O)O1 < N=C(O)c1ccc(N)o1 < NC(=O)C=C=CC(N)=O < N=C1C=C/C(=C(\N)O)O1 < N=C=CCC(=O)C(N)=O < N=C([O-])C1C=CC(=[NH2+])O1 < NC1(N)C=CC(=C=O)O1
0.00, 0.25, 0.50, 0.63, 0.98, 1.11, 1.74, 1.95

NOC(=S)C(C=O)ON < NO/C(S)=C\ONC=O < NOC(=S)[C@H]1ON[C@@H]1O < NO/C([S-])=C/C(O)[NH+]=O
0.00, 0.29, 0.32, 0.95

CP(C)CC(=O)OCc1ccco1 < CP(C)CC1(O)OCc2occc21 < C=C=CC(=O)COC(=O)CP(C)C
0.00, 0.80, 1.17

C=C[N+](=C=C[O-])SCOCC < C=CN(C#CO)SCOCC < C=CN(C#C[O-])[SH+]COCC
0.00, 0.08, 1.54